Calculated relative energies of isomers, kJ/mol (gas phase, no zero-point energy; best shapes found)

| isomer | energy |
|---|---|
| C[C@@H]1[C@@H](NN)CCCP1C | 0 |
| CCP(C)CCC/C=N\N | 37 ± 3 |
| CCC(CC/C=P\C)NN | 104 ± 3 |
| C=PCCCC(CC)NN | 112 ± 3 |

| isomer | energy |
|---|---|
| O=C1NC(=S)CO1 | 0 |
| O=c1[nH]c(S)co1 | 55 ± 2 |
| O=C1N=C(S)CO1 | 56 ± 2 |
| OC1=NC(=S)CO1 | 78 ± 2 |
| O=CNC(=S)C=O | 97 ± 2 |
| O=C=NC(=S)CO | 109 ± 2 |
| O=C1[NH2+]C([S-])=CO1 | 215 ± 2 |

| isomer | energy |
|---|---|
| CSC(=O)/C=C\CS | 0 |
| CS/C(O)=C/C1CS1 | 66 ± 2 |
| CSC(O)=C=CCS | 148 ± 2 |
| C/[S+]=C(O)\C=C\C[S-] | 231 ± 9 |

| isomer | energy |
|---|---|
| C=C(/C(C)=C(\C)CN)P(C)S | 0 |
| C=C(CN)/C(C)=C(/C)P(C)S | 0 |
| C=C(CN)C(=C)C(C)P(C)S | 6 ± 3 |
| CC1=C(CN)CC1(C)P(C)S | 7 ± 3 |

| isomer | energy |
|---|---|
| O=C1CCOC(=O)O1 | 0 |
| O=C1OCC=C1OO | 338 ± 1 |
| O=C1OCCC12OO2 | 364 ± 1 |

| isomer | energy |
|---|---|
| O=C=C=C(O)OCNO | 0 |
| O=C(C#CO)OCNO | 32 ± 3 |
| O=C(C#CO)ONCO | 42 ± 3 |

| isomer | energy |
|---|---|
| CBO[C@@]1(Cl)C[C@@H](C)O1 | 0 |
| CC[BH2-]/[O+]=C(/Cl)CC=O | 165 ± 3 |
| C[BH2-]/[O+]=C(Cl)\C=C/CO | 202 ± 3 |
| C[BH2-]/[O+]=C(/Cl)CC1CO1 | 235 ± 3 |

| isomer | energy |
|---|---|
| CCC(C=O)O[Si](C)(N)N | 0 |
| CC[C@@H]1O[Si@H](N)N[C@]1(C)O | 14 ± 3 |
| CCC(O[SiH](N)N)C(C)=O | 21 ± 3 |
| C=C(O)C(CC)O[SiH](N)N | 64 ± 3 |

| isomer | energy |
|---|---|
| O/N=C1\OC[C@@H]2C[C@]12Br | 0 |
| O=NC1=C(Br)CCCO1 | 31 ± 9 |
| BrC12CCCOC1=NO2 | 36 ± 9 |
| C=CC/C(Br)=C(\O)N=O | 59 ± 9 |
| C=CCC(Br)C(=O)N=O | 59 ± 9 |

| isomer | energy |
|---|---|
| C1=NC2=NCOC2C1 | 0 |
| C=NC1N=CCC1=O | 5 ± 2 |
| C=NC1N=CC=C1O | 13 ± 2 |
| C=[NH+]C1=C([O-])CC=N1 | 29 ± 2 |
| C=NC1=C([O-])CC=[NH+]1 | 48 ± 3 |
| C/N=C\N=C/C=C=O | 53 ± 2 |
| C=[NH+]C1N=CC=C1[O-] | 95 ± 2 |